Calculated reactions (electronic energies, gas phase; relative to separate molecules)

C(C=[CH2:4])=[CH2:3].[CH:1]#[CH:2] → C1=C[CH2:4][CH:2]=[CH:1][CH2:3]1 ([4+2] cycloaddition): formed C1–C3, C2–C4; activation energy 23.8 ± 0.3 kcal/mol   energy change -59.9 ± 0.3 kcal/mol

C=[CH:3]C=[CH2:4].[CH:1]#[CH:2] → C=[C:3]=C[CH2:4][CH:2]=[CH2:1] (addition): broken C3–H5; formed C1–H5, C2–C4; activation energy 42.2 ± 0.2 kcal/mol   energy change -24.5 ± 0.2 kcal/mol


C(C=[CH2:4])=[CH2:3].C1CC1[C:1]#[CH:2] → C1=C[CH2:4][C:1](C2CC2)=[CH:2][CH2:3]1 ([4+2] cycloaddition): formed C1–C4, C2–C3; activation energy 25.4 ± 0.4 kcal/mol   energy change -58.5 ± 0.4 kcal/mol

C(#[CH:1])[CH:2]1CC1.C=C[CH:3]=[CH2:4] → C=C[CH:3]([CH:1]=C=[C:2]1CC1)[CH3:4] (addition): broken C2–H5; formed C1–C3, H5–C4; activation energy 38.5 ± 0.4 kcal/mol   energy change -13.3 ± 0.4 kcal/mol


C(#[CH:1])[CH:2]1CC1.CO/C=C\[CH:4]=[CH2:3] → CO/C=C\[CH:4]([CH:1]=C=[C:2]1CC1)[CH3:3] (addition): broken C2–H5; formed C1–C4, H5–C3; activation energy 38.6 ± 0.4 kcal/mol   energy change -12.9 ± 0.4 kcal/mol


CO/[CH:4]=C/C=[CH2:3].N[C:2]#[CH:1] → CO[CH:4]1C=C[CH2:3][CH:1]=[C:2]1N ([4+2] cycloaddition): formed C1–C3, C2–C4; activation energy 23.2 ± 0.6 kcal/mol   energy change -61.5 ± 0.6 kcal/mol

CO/[CH:4]=C/C=[CH2:3].N[C:2]#[CH:1] → CO[CH:4]1C=C[CH2:3][C:2](N)=[CH:1]1 ([4+2] cycloaddition): formed C1–C4, C2–C3; activation energy 24.3 ± 0.6 kcal/mol   energy change -60.8 ± 0.6 kcal/mol

C(#[CH:1])[NH2:2].CO/[CH:4]=C/C=[CH2:3] → CO[CH:4](/C=C\[CH3:3])[CH:1]=C=[NH:2] (addition): broken N2–H5; formed C1–C4, H5–C3; activation energy 45.4 ± 0.6 kcal/mol   energy change -30.9 ± 0.6 kcal/mol


Br[C:2]#[CH:1].CO/[CH:4]=C\C=[CH2:3] → CO[CH:4]1C=C[CH2:3][CH:1]=[C:2]1Br ([4+2] cycloaddition): formed C1–C3, C2–C4; activation energy 24.7 ± 0.6 kcal/mol   energy change -63.8 ± 0.6 kcal/mol

Br[C:2]#[CH:1].CO/[CH:4]=C\C=[CH2:3] → CO[CH:4]1C=C[CH2:3][C:2](Br)=[CH:1]1 ([4+2] cycloaddition): formed C1–C4, C2–C3; activation energy 25.8 ± 0.6 kcal/mol   energy change -64.9 ± 0.6 kcal/mol

Br[C:2]#[CH:1].CO/C=C\[CH:4]=[CH2:3] → CO/C=C\[CH:4]1[CH:1]=[C:2](Br)[CH2:3]1 ([2+2] cycloaddition): formed C1–C4, C2–C3; activation energy 35.3 ± 0.7 kcal/mol   energy change -37.5 ± 0.6 kcal/mol


CC(C#[CH:1])=[CH2:2].CO/C=C\[CH:4]=[CH2:3] → CO/C=C\[CH:4]1[CH2:2]C(C)=C=[CH:1][CH2:3]1 ([4+2] cycloaddition): formed C1–C3, C2–C4; activation energy 26.8 ± 0.5 kcal/mol   energy change -13.7 ± 0.4 kcal/mol

C=C/[CH:3]=[CH:4]\OC.CC(C#[CH:1])=[CH2:2] → C=C[C@H:3]1[CH:1]=C=C(C)[CH2:2][C@H:4]1OC ([4+2] cycloaddition): formed C1–C3, C2–C4; activation energy 31.4 ± 0.5 kcal/mol   energy change -10.8 ± 0.5 kcal/mol